[1,3] shift of a group: 16 computed examples (gas phase, electronic energies; closed-shell steps only; from a machine-learned potential)

(barrier, reaction energy; kJ/mol)
CC(NCBr)C(N)=C=O → C/C=C(/N)C(=O)NCBr: 173 ± 3, -114 ± 3
CCCC(=O)NCB(O)O → CCCC(=N)OCB(O)O: 341 ± 3, 88 ± 3
CC(=O)NCCC#N → CC(=N)OCCC#N: 310 ± 2, 71 ± 2
CNC(=O)CSC → COC(=N)CSC: 320 ± 2, 72 ± 2
C=CC1=NCCCCN1 → C=CC1(N=C)CCCN1: 333 ± 9, 52 ± 3
CCNC(C)=O → CCOC(C)=N: 302 ± 2, 64 ± 2
O=C(CCl)NCC(F)(F)F → N=C(CCl)OCC(F)(F)F: 318 ± 3, 78 ± 3
C=CCCNC(=O)CS(C)=O → C=CCCNC(=O)O[S+]([CH2-])C: 247 ± 3, 92 ± 3
CNC(=O)C[SiH3] → C=C(NC)O[SiH3]: 114 ± 2, 18 ± 2
N#CC1(Cl)CC=C1Br → N#CC1=C(Br)C(Cl)C1: 230 ± 9, -26 ± 2
C=C1CCC1OP → POC=C1CCC1: 218 ± 9, 8 ± 2
S=COCCl → O=CSCCl: 206 ± 2, -43 ± 1
CNC(=O)C[N+](=O)[O-] → C=[N+]([O-])OC(=O)NC: 275 ± 2, 65 ± 2
C#CC(C)(OCC)SC → CCOC=C=C(C)SC: 266 ± 3, -13 ± 3
CC(=O)NPO → CC(=N)OPO: 146 ± 2, 32 ± 2
CNC(=O)CS → COC(=N)CS: 312 ± 2, 71 ± 2